Computed barriers and reaction energies (gas phase, electronic energies; reactants and products apart; ±0.8 kcal/mol)

CNS[SiH2:2]O.CONC(C)[OH:1]>>CNS[Si@H:2](O)[O:1][C@@H](C)NOC.[H:3][H:4]
broken O1–H3, Si2–H4; formed O1–Si2, H3–H4
barrier 38.5 kcal/mol, energy change -20.6 kcal/mol